Calculated reactions, lowest barriers found (gas phase, electronic energies; products apart; closed-shell steps only; machine-learned potential)

Reactant: CCO[C@@H]1C[C@H](C)[C@@H](C)O1
Product: C=C[C@@H](C)C[C@H](O)OCC
Barrier: 69.9 ± 0.4 kcal/mol
Reaction energy: 16.8 ± 0.4 kcal/mol

Reactant: CCO[C@@H]1C[C@H](C)[C@@H](C)O1
Product: CCO/C=C\[C@H](C)[C@@H](C)O
Barrier: 82.2 ± 0.4 kcal/mol
Reaction energy: 17.0 ± 0.4 kcal/mol

Reactant: CCO[C@@H]1C[C@H](C)[C@@H](C)O1
Product: CCOC(=O)CC(C)CC
Barrier: 93.0 ± 2.0 kcal/mol
Reaction energy: -14.8 ± 0.4 kcal/mol

* * *

Reactant: C[C@@]1(Br)C[C@@H](Br)N1Br
Product: Br.C=C1CC(Br)N1Br
Barrier: 28.9 ± 0.6 kcal/mol
Reaction energy: 23.2 ± 0.6 kcal/mol

Reactant: C[C@@]1(Br)C[C@@H](Br)N1Br
Product: Br.CC1(Br)C=CN1Br
Barrier: 39.5 ± 0.6 kcal/mol
Reaction energy: 29.1 ± 0.6 kcal/mol

Reactant: C[C@@]1(Br)C[C@@H](Br)N1Br
Product: C/C(CC(Br)Br)=N\Br
Barrier: 40.7 ± 0.6 kcal/mol
Reaction energy: -8.3 ± 0.6 kcal/mol

Reactant: C[C@@]1(Br)C[C@@H](Br)N1Br
Product: Br/C=N\Br.C=C(C)Br
Barrier: 56.0 ± 2.1 kcal/mol
Reaction energy: 18.0 ± 0.6 kcal/mol

* * *

Reactant: C=C1N[C@@H]2C=N[C@@]1(S)S2
Product: C=C1N[C@@H]2C=[NH+][C@@]1([S-])S2
Barrier: 35.5 ± 0.6 kcal/mol
Reaction energy: 21.1 ± 0.6 kcal/mol

Reactant: C=C1N[C@@H]2C=N[C@@]1(S)S2
Product: CC1=[NH+][C@@H]2C=N[C@@]1([S-])S2
Barrier: 37.8 ± 0.7 kcal/mol
Reaction energy: 24.3 ± 0.7 kcal/mol

Reactant: C=C1N[C@@H]2C=N[C@@]1(S)S2
Product: C=C([NH-])C1(S)N=CC=[S+]1
Barrier: 41.3 ± 0.6 kcal/mol
Reaction energy: 33.8 ± 2.1 kcal/mol

Reactant: C=C1N[C@@H]2C=N[C@@]1(S)S2
Product: C=C=N.Sc1nccs1
Barrier: 42.8 ± 0.7 kcal/mol
Reaction energy: 4.7 ± 0.6 kcal/mol

Reactant: C=C1N[C@@H]2C=N[C@@]1(S)S2
Product: S[C@]12N=C[C@H](S1)N1C[C@H]12
Barrier: 71.7 ± 0.6 kcal/mol
Reaction energy: 19.1 ± 0.6 kcal/mol